Calculated reaction path (gas phase, electronic energies; from a machine-learned potential, ±0.5 kcal/mol)

C=NSC(=C)OC → C#N.COC(C)=S (loss of hydrogen cyanide)

Start (Å)
C -0.601 1.932 0.868
N 0.450 1.540 1.476
S 0.966 -0.062 1.436
C -0.103 -0.904 0.305
C -0.874 -1.909 0.731
O -0.139 -0.527 -1.004
C 1.056 0.012 -1.559
H -0.860 2.980 0.966
H -1.245 1.285 0.276
H -0.929 -2.135 1.782
H -1.442 -2.497 0.024
H 1.891 -0.676 -1.431
H 0.849 0.146 -2.617
H 1.305 0.972 -1.109

Saddle point (Å), 28.3 kcal/mol above the start
C -1.573 1.084 1.322
N -0.757 0.657 2.112
S 1.243 0.481 1.120
C 0.623 0.330 -0.417
C -0.141 1.390 -0.922
O 0.475 -0.843 -1.075
C 1.041 -2.005 -0.476
H -2.620 1.301 1.486
H -1.161 1.297 0.125
H -0.686 1.247 -1.846
H 0.177 2.390 -0.672
H 0.861 -2.807 -1.183
H 0.562 -2.220 0.477
H 2.109 -1.873 -0.314

Product (Å), -23.0 kcal/mol from the start
C -2.286 0.569 1.928
N -1.711 -0.394 1.655
S 1.880 0.790 0.736
C 0.814 0.452 -0.454
C 0.172 1.474 -1.340
O 0.380 -0.759 -0.779
C 0.851 -1.869 -0.010
H -2.819 1.456 2.181
H -0.898 1.500 -1.134
H 0.299 1.184 -2.383
H 0.605 2.451 -1.164
H 0.365 -2.738 -0.440
H 0.568 -1.742 1.031
H 1.933 -1.944 -0.092

Changing bonds at start, saddle and product (Å; atoms numbered as listed): C1–H9 1.09, 1.28, 3.49; N2–S3 1.68, 2.24, 3.89; C5–H9 3.25, 1.46, 1.09


COCc1ccc(OC)cc1 → C=C1C=CC(OC)=CC1.C=O (loss of formaldehyde)

Start (Å)
C 0.515 1.918 -1.682
O 1.927 2.011 -1.755
C 2.510 2.240 -0.492
C 0.042 0.698 -0.941
C -0.678 0.802 0.238
C -1.110 -0.329 0.935
C -0.806 -1.590 0.436
O -1.173 -2.760 1.021
C -1.932 -2.668 2.211
C -0.072 -1.712 -0.748
C 0.342 -0.580 -1.424
H 0.103 2.817 -1.208
H 0.178 1.891 -2.717
H 3.581 2.325 -0.646
H 2.309 1.420 0.202
H 2.134 3.170 -0.053
H -0.915 1.782 0.634
H -1.668 -0.209 1.851
H -1.365 -2.176 3.003
H -2.154 -3.688 2.504
H -2.864 -2.125 2.043
H 0.152 -2.702 -1.116
H 0.914 -0.680 -2.338

Saddle point (Å), 62.7 kcal/mol above the start
C 0.114 1.889 -2.087
O 1.945 2.294 -1.172
C 1.941 2.034 0.080
C -0.207 0.771 -1.356
C -0.465 0.942 0.051
C -0.762 -0.222 0.862
C -0.536 -1.461 0.345
O -0.731 -2.632 0.996
C -1.215 -2.544 2.323
C -0.069 -1.627 -1.002
C 0.084 -0.553 -1.817
H -0.228 2.864 -1.781
H 0.495 1.799 -3.093
H 2.590 1.226 0.441
H 0.781 1.364 0.368
H 1.789 2.861 0.786
H -0.958 1.864 0.341
H -1.120 -0.080 1.868
H -0.514 -2.000 2.959
H -1.311 -3.564 2.677
H -2.187 -2.051 2.352
H 0.126 -2.633 -1.344
H 0.410 -0.686 -2.840

Product (Å), 35.6 kcal/mol from the start
C -0.357 1.833 -1.947
O 3.434 2.751 -1.941
C 2.786 2.148 -1.123
C -0.228 0.826 -1.068
C -0.453 1.019 0.412
C -0.851 -0.231 1.150
C -0.580 -1.436 0.625
O -0.824 -2.643 1.200
C -1.421 -2.606 2.480
C 0.025 -1.571 -0.696
C 0.180 -0.505 -1.500
H -0.695 2.812 -1.637
H -0.129 1.690 -2.994
H 2.732 1.049 -1.116
H 0.485 1.388 0.850
H 2.216 2.669 -0.338
H -1.186 1.809 0.571
H -1.289 -0.121 2.130
H -0.785 -2.080 3.193
H -1.543 -3.639 2.790
H -2.396 -2.117 2.440
H 0.291 -2.568 -1.018
H 0.560 -0.625 -2.505

Bond lengths, start to saddle to product (Å; atoms in order): C1–O2 1.42, 2.09, 3.90; C3–H15 1.09, 1.37, 3.12; C5–H15 3.05, 1.35, 1.10


COCc1ccc(C)cc1.[Br-] → CBr.Cc1ccc(C[O-])cc1 (substitution at carbon)

Start (Å)
C -1.657 2.643 -0.130
O -1.970 1.908 1.043
C -0.798 1.350 1.625
C -0.228 0.221 0.803
C 1.010 0.352 0.181
C 1.515 -0.690 -0.596
C 0.804 -1.873 -0.770
C 1.366 -3.001 -1.593
C -0.442 -1.994 -0.150
C -0.950 -0.962 0.627
H -0.862 3.368 0.059
H -2.571 3.148 -0.434
H -1.331 1.977 -0.936
H -1.112 0.978 2.602
H -0.036 2.124 1.757
H 1.560 1.284 0.291
H 2.476 -0.569 -1.081
H 2.168 -2.647 -2.239
H 0.598 -3.455 -2.220
H 1.776 -3.788 -0.956
H -1.016 -2.905 -0.281
H -1.923 -1.062 1.092
Br 1.989 3.899 0.716

Saddle point (Å), 48.8 kcal/mol above the start
C -0.253 3.589 -0.100
O -1.679 2.096 0.668
C -0.999 1.268 1.507
C -0.440 0.052 0.782
C 0.892 -0.020 0.379
C 1.367 -1.107 -0.354
C 0.525 -2.161 -0.699
C 1.043 -3.353 -1.457
C -0.811 -2.090 -0.297
C -1.282 -1.002 0.426
H -0.155 3.756 0.955
H -1.145 3.938 -0.581
H 0.238 2.736 -0.526
H -1.631 0.887 2.338
H -0.129 1.760 2.010
H 1.563 0.791 0.633
H 2.406 -1.133 -0.664
H 1.852 -3.069 -2.130
H 0.254 -3.812 -2.052
H 1.431 -4.117 -0.780
H -1.487 -2.895 -0.562
H -2.326 -0.948 0.711
Br 1.136 5.139 -0.797

Product (Å), 47.4 kcal/mol from the start
C -0.078 3.774 -0.226
O -1.734 2.035 0.699
C -1.037 1.240 1.534
C -0.469 0.025 0.811
C 0.862 -0.045 0.403
C 1.340 -1.128 -0.333
C 0.501 -2.184 -0.680
C 1.020 -3.375 -1.438
C -0.836 -2.116 -0.276
C -1.309 -1.031 0.450
H -0.092 3.831 0.850
H -1.035 4.007 -0.659
H 0.319 2.840 -0.589
H -1.637 0.841 2.390
H -0.156 1.740 2.025
H 1.531 0.768 0.661
H 2.380 -1.152 -0.645
H 1.828 -3.090 -2.113
H 0.231 -3.836 -2.031
H 1.412 -4.138 -0.762
H -1.509 -2.923 -0.541
H -2.352 -0.977 0.737
Br 1.188 5.198 -0.855

Changing bonds at start, saddle and product (Å; atoms numbered as listed): C1–O2 1.42, 2.20, 2.57; C1–Br23 3.95, 2.20, 2.01